Computed reactions and their energies (gas phase, no zero-point energy; relative to the pair in contact; products in contact; closed-shell steps only)

reaction, reaction energy (kJ/mol)
C=[N+]([O-])[O-].COCOCO -> O=[N+]([O-])COCOCO.[CH3-] | +233 ± 9
C=[N+]([O-])[O-].COCOCO -> COCOC[O-].CON=O | +100 ± 3
C=[N+]([O-])[O-].COCOCO -> C=[N+]([O-])OC.[O-]COCO | +141 ± 3
C=[N+]([O-])[O-].COCOCO -> O=N[O-].[CH2-][O+](CO)COC | +280 ± 3
C=[N+]([O-])[O-].COCOCO -> C=[N+]([O-])OCOCOC.[OH-] | +190 ± 3
COC1=C=C([O-])OC1=O.N -> COC1=C([O-])OC(=O)C1N | -72 ± 3